Isomers, calculated energies in kcal/mol (gas phase, electronic energies; best shapes found; ±0.5 kcal/mol)

| isomer | energy |
|---|---|
| O=C1C=C(S)CC1 | 0 |
| OC1=CCC(S)=C1 | 15 |
| OC1=CC(S)=CC1 | 16 |
| OC1=CC(S)C=C1 | 18 |
| C=C(S)CC=C=O | 30 |

| isomer | energy |
|---|---|
| CC(=O)C(O)(F)C(C)C | 0 |
| CC(C)C(=O)C(C)(O)F | 1 |
| CC(C)=C(O)C(C)(O)F | 12 |
| C=C(F)C(O)(O)C(C)C | 18 |
| CC(C)[C@]1(O)O[C@]1(C)F | 21 |

| isomer | energy |
|---|---|
| N/C=C1\COCN1 | 0 |
| C=N/C(=C/N)CO | 5 |
| C=NC(C=N)CO | 6 |
| NC1CN=C1CO | 10 |

| isomer | energy |
|---|---|
| CC1OC(C)(C)CCC1=O | 0 |
| CC1OC(C)(C)CC=C1O | 8 |
| CC(C)=C/C=C(/O)C(C)O | 18 |
| C=C/C(O)=C\CC(C)(C)O | 21 |
| CC1(C)CC[C@]2(O)C[C@@H]2O1 | 24 |
| CCOC(C)(C)CC=C=O | 26 |

| isomer | energy |
|---|---|
| C=C/P=C(\N)CC | 0 |
| C=CPC(=N)CC | 6 |
| C1CPC2(CC2)N1 | 6 |
| C=CPC1(N)CC1 | 16 |
| CC1NC2(CC2)P1 | 22 |
| C=C[P-]C1([NH3+])CC1 | 58 |
| C=CPC1([NH3+])[CH-]C1 | 84 |

| isomer | energy |
|---|---|
| C[C@](O)(/N=C/CO)[C@H](O)C#N | 0 |
| CC(=O)NC(CO)N=C=CO | 12 |
| C[C@]1(O)N[C@@H](N=C=CO)CO1 | 19 |
| C/C(O)=N/C(CO)N=C=CO | 24 |